Partners for N#CC#N: lowest computed barriers found (gas phase, no zero-point energy; relative to separate molecules; closed-shell steps only; from a machine-learned potential)

| partner | products | barrier (kJ/mol) | reaction energy (kJ/mol) |
|---|---|---|---|
| hydroxylamine | N#CC(=N)NO | 192 ± 2 | -76 ± 2 |
| hydrogen sulfide | N#CC(=N)S | 221 ± 1 | -48 ± 1 |
| N,N-dimethylvinylamine | C=CN(C)/C(C#N)=N\C | 288 ± 3 | -61 ± 3 |
| formonitrile oxide | N#Cc1ncno1 | 58 ± 2 | -226 ± 2 |
| methyl hydroperoxide | COOC(=N)C#N | 207 ± 2 | -61 ± 2 |
| pyrrole | N#CC1=N[C@@H]2C=C[C@H]1N2 | 117 ± 3 | +61 ± 3 |
| imidazole | N#CC1=N[C@@H]2N=C[C@H]1N2 | 130 ± 3 | +69 ± 3 |
| aniline | N#CC(=N)C1C=CC=CC1=N | 133 ± 3 | +51 ± 3 |
| boron trifluoride | N#C/C(F)=N/B(F)F | 176 ± 2 | +55 ± 2 |
| dimethylamine | CN(C)C(=N)C#N | 149 ± 2 | -103 ± 2 |
| ethanol | CCOC(=N)C#N | 205 ± 2 | -80 ± 2 |
| 1-methoxybutadiene | COC1C=CCC(C#N)=N1 | 81 ± 3 | -127 ± 3 |